Loss of hydrogen bromide, calculated (gas phase, electronic energies; products apart; closed-shell steps only; machine-learned potential, ±0.6 kcal/mol)

barrier, reaction energy in kcal/mol
CON1[C@H](Br)CC[C@]1(C)F | Br.CON1C=CCC1(C)F | 28.2 | 20.3
CO[C@H](F)C[C@H](Br)NO | Br.COC(F)C/C=N\O | 28.4 | 9.0
C=NC1(Br)CCC1 | Br.C=NC1=CCC1 | 34.7 | 23.8
FC#CC1(Br)NN1 | Br.FC#CC1=NN1 | 40.9 | 25.5
C=C[C@](C)(Br)[C@H](N)P | Br.C=C/C(C)=C(\N)P | 41.1 | 13.6
CC1(C)CC1CBr | Br.C=CCC(=C)C | 42.0 | 16.5
COP/C=C(/O)CBr | Br.C=C(O)/C=P\OC | 42.3 | 11.1
C[C@H](C=S)[C@](C)(Br)[SiH2][SiH3] | Br.C/C(C=S)=C(\C)[SiH2][SiH3] | 44.8 | 13.8
NP1C(=O)[C@H](O)OC[C@H]1Br | Br.[NH2+]=P1=C([O-])C(O)OC=C1 | 49.0 | 15.5
C[C@H]1[C@@H]2C[C@@](F)(Br)[C@H](Cl)[C@H]12 | Br.C[C@H]1[C@@H]2C=C(F)[C@H](Cl)[C@H]12 | 51.1 | 19.4
CC#C/C=C(\S)Br | Br.CC#CC=C=S | 53.5 | 21.0
C=C[C@](C)(Br)[C@H](N)P | Br.C=C=C(C)C(N)P | 55.1 | 32.3